Calculated reactions (gas phase, no zero-point energy; relative to separate molecules; closed-shell steps only)

C1SC(=[CH2:1])[N:2]1[S:3][CH3:4] → C1SC([CH3:1])=[N:2]1.[S:3]=[CH2:4] (fragmentation): broken N2–S3, C4–H5; formed C1–H5; barrier 165 ± 2 kJ/mol

C=[C:1]1[S:2][CH2:3][N:4]1SC → C=[C:1]=[N:4]SC.[S:2]=[CH2:3] (retro-[2+2] cycloaddition): broken C1–S2, C3–N4; barrier 206 ± 2 kJ/mol

* * *

CCC(C)(O)/C(=N/[CH2:2][OH:3])[CH3:1] → CCC(C)(O)C(N=[CH2:2])=[CH2:1].[OH2:3] (loss of water): broken C1–H4, C2–O3; formed O3–H4; barrier 235 ± 3 kJ/mol

C/C(=N\CO)[C:2](C)([CH2:1]C)[OH:3] → CC(=N\CO)/[C:2](C)=[CH:1]/C.[OH2:3] (loss of water): broken C1–H4, C2–O3; formed O3–H4; barrier 301 ± 3 kJ/mol

CC[C:1](/C(C)=N/CO)([CH3:2])[OH:3] → CC[C:1](/C(C)=N/CO)=[O:3].[CH4:2] (loss of methane): broken C1–C2, O3–H4; formed C2–H4; barrier 382 ± 3 kJ/mol

C/C(=N\CO)[C:2](C)([CH2:1]C)[OH:3] → C/C(=N\CO)[C:2](C)=[O:3].C[CH3:1] (loss of ethane): broken C1–C2, O3–H4; formed C1–H4; barrier 387 ± 3 kJ/mol

* * *

C=C[C@H]1C[C@@:1](C)([NH2:2])N=C[C@@H:3]1C → C=CC1C[C:1](C)=NC=[C:3]1C.[NH3:2] (loss of ammonia): broken C1–N2, C3–H4; formed N2–H4; barrier 190 ± 3 kJ/mol

C=C[C@H]1C[C@@:1](C)([NH2:2])[N:3]=C[C@@H]1C → C=C[C@@H](C[C:1](C)=[NH:2])[C@@H](C)C=[NH:3] (rearrangement): broken C1–N3, N2–H4; formed N3–H4; barrier 240 ± 3 kJ/mol

C=C[C@H:1]1[CH2:2][C@@:3](C)(N)N=C[C@@H:4]1C → C/[C:3](N)=N\C=[CH:4]/C.C=C[CH:1]=[CH2:2] (retro-[4+2] cycloaddition): broken C1–C4, C2–C3; barrier 298 ± 3 kJ/mol

C=C[C@@H]1[C@@H](C)C=N[C@](C)([NH2:2])[CH2:1]1 → C=C[C@@H]1[C@@H](C)C=N[C@](C)([NH3+:2])[CH-:1]1 ([1,3] hydrogen shift): broken C1–H3; formed N2–H3; barrier 299 ± 3 kJ/mol

C=C[C@H]1C[C@@](C)(N)N=[CH:1][C@@H:2]1[CH3:3] → C=CC(CC(C)(N)N=[CH2:1])[CH:2]=[CH2:3] (rearrangement): broken C1–C2, C3–H4; formed C1–H4; barrier 379 ± 9 kJ/mol

* * *

C=[C:1]=C([SiH2]C)[C:2]1(C)O[C:3]1(C)C → C=[C:1]1C([SiH2]C)=[C:2](C)O[C:3]1(C)C ([1,3] shift of a group): broken C2–C3; formed C1–C3; barrier 237 ± 3 kJ/mol

C=C=C([SiH2]C)C1(C)[O:1][C:2]1(C)[CH3:3] → C=C=C([SiH2]C)C(C)([OH:1])[C:2](C)=[CH2:3] (rearrangement): broken O1–C2, C3–H4; formed O1–H4; barrier 247 ± 3 kJ/mol

C=C=C([SiH2]C)[C:1]1([CH3:2])C(C)(C)[O:3]1 → C=C=C([SiH2]C)[C:1](C(C)(C)[OH:3])=[CH2:2] (rearrangement): broken C1–O3, C2–H4; formed O3–H4; barrier 252 ± 3 kJ/mol

* * *

C[C@@:3]1(F)[C@H](Br)[O:4]1.Cl/[C:2](=C1/CN1)[BH2:1] → C[C@@:3](F)([C@H](Br)[O:4][BH2:1])/[C:2](Cl)=C1\CN1 (two become one): broken B1–C2, C3–O4; formed B1–O4, C2–C3; barrier 44 ± 4 kJ/mol

B/C(Cl)=C1\C[NH:1]1.C[C@]1(F)[O:2][C@H:3]1Br → B/C(Cl)=C1\C[NH+:1]1[CH:3](Br)C(C)(F)[O-:2] (two become one): broken O2–C3; formed N1–C3; barrier 154 ± 4 kJ/mol

* * *

C[C@H]1C[NH:1][S:2][C@:3](C)(Br)[C@H]1F → CC1C[NH+:1]([S-:2])[C:3](C)(Br)C1F ([1,2] shift of a group): broken S2–C3; formed N1–C3; barrier 249 ± 9 kJ/mol

C[C@]1(Br)S[NH:3][CH2:2][C@H:1](C)[C@@H]1F → C[C@](Br)(S[N:3]=[CH2:2])[C@@H](F)[CH2:1]C (rearrangement): broken C1–C2, N3–H4; formed C1–H4; barrier 451 ± 3 kJ/mol

* * *

O=C(O)C[OH+:1][BH2-:3][CH3:2] → O=C(O)C[O:1][BH2:3].[CH4:2] (loss of methane): broken O1–H4, C2–B3; formed H4–C2; barrier 135 ± 2 kJ/mol

C[BH2-][OH+:1]C[C:2](O)=[O:3] → C[BH2-][O+:1]1C[C:2]1(O)[OH:3] (rearrangement): broken O1–H4; formed O1–C2, O3–H4; barrier 178 ± 2 kJ/mol

C[BH2-:3][OH+:2][CH2:1]C(=O)O → C[BH:3][OH:2].O=C(O)[CH3:1] (loss of acetic acid): broken C1–O2, B3–H4; formed C1–H4; barrier 280 ± 3 kJ/mol

C[BH2-][OH+][CH2:1]C(O)=[O:2] → C[BH2-][OH+][CH:1]=C(O)[OH:2] ([1,3] hydrogen shift): broken C1–H3; formed O2–H3; barrier 329 ± 2 kJ/mol

* * *

COC(C)(C[SH:3])[N:2]=[CH2:1] → COC1(C)C[S:3][CH2:1][NH:2]1 (rearrangement): broken S3–H4; formed C1–S3, N2–H4; barrier 160 ± 2 kJ/mol

CO[C:2](C)(N=[CH2:1])[CH2:3][SH:4] → CO/[C:2](C)=N/[CH3:1].[CH2:3]=[S:4] (fragmentation): broken C2–C3, S4–H5; formed C1–H5; barrier 186 ± 2 kJ/mol

C[C:2](CS)(N=[CH2:1])[O:3][CH3:4] → C/[C:2](CS)=N\[CH3:1].[O:3]=[CH2:4] (loss of formaldehyde): broken C2–O3, C4–H5; formed C1–H5; barrier 187 ± 2 kJ/mol

C=N[C:1](C)([CH2:2]S)[O:3]C → C=N/[C:1](C)=[CH:2]\S.C[OH:3] (loss of methanol): broken C1–O3, C2–H4; formed O3–H4; barrier 297 ± 2 kJ/mol